Computed reactions, easiest found (gas phase, electronic energies; relative to separate molecules; products apart, ions in contact; closed-shell steps only; from a machine-learned potential)

Start: CC1(C)CNCC=C1N
* C=NCCC(N)=C(C)C, ΔE +16.6 ± 0.6 kcal/mol; barrier 80.8 ± 2.1 kcal/mol
* C=NC/C=C(/N)C(C)C, ΔE +19.1 ± 0.6 kcal/mol; barrier 107.4 ± 0.6 kcal/mol

Start: CC(N1CO1)C(C)(C)C
* C=O.CC(C)(C)C1CN1, ΔE -10.1 ± 0.6 kcal/mol; barrier 51.7 ± 0.6 kcal/mol
* C/C=N/CO.C=C(C)C, ΔE -21.4 ± 0.6 kcal/mol; barrier 53.7 ± 2.1 kcal/mol

Start: N[C@@]1(P)CC[C@@H]2C[C@]2(S)O1
* N[C@@](O)(P)CC[C@@H]1CC1=S, ΔE +18.9 ± 0.7 kcal/mol; barrier 46.0 ± 0.8 kcal/mol
* N=C1CC[C@@H]2C[C@]2(S)O1.P, ΔE +11.3 ± 0.7 kcal/mol; barrier 49.5 ± 0.7 kcal/mol
* NC1(P)CCCCC(=S)O1, ΔE -14.5 ± 0.7 kcal/mol; barrier 62.3 ± 0.7 kcal/mol
* C[C@H]1CC[C@@](N)(P)OC1=S, ΔE -17.9 ± 0.7 kcal/mol; barrier 62.9 ± 0.7 kcal/mol
* N.PC1=CC[C@@H]2C[C@]2(S)O1, ΔE +14.6 ± 0.7 kcal/mol; barrier 73.2 ± 0.7 kcal/mol

Start: CO[C@@]12C[C@@H]1CN2
* COC1=NCCC1, ΔE -48.5 ± 0.5 kcal/mol; barrier 51.4 ± 0.5 kcal/mol
* C=N.COC1=CC1, ΔE +39.8 ± 0.5 kcal/mol; barrier 87.4 ± 0.5 kcal/mol

Start: CSC#CC(N)Br
* C[S+]=C=C=CN.[Br-], ΔE +7.8 ± 0.5 kcal/mol; barrier 16.7 ± 0.5 kcal/mol
* CC(=C=S)C(N)Br, ΔE -18.0 ± 0.5 kcal/mol; barrier 65.2 ± 2.1 kcal/mol

Start: C=CC(=C)C(O)(OC)C(C)=O
* C=CC(=C)C(=O)C(C)=O.CO, ΔE +14.4 ± 0.4 kcal/mol; barrier 47.4 ± 0.4 kcal/mol
* C=C/C(C)=C(/O)C(C)=O.C=O, ΔE +7.9 ± 0.4 kcal/mol; barrier 50.1 ± 0.5 kcal/mol
* C=C1[C@@H](C)CC(=O)[C@]1(O)OC, ΔE -14.9 ± 0.4 kcal/mol; barrier 66.5 ± 2.1 kcal/mol
* CO[C@@]1(O)C2=CC[C@]1(C)OC2, ΔE +50.5 ± 0.5 kcal/mol; barrier 70.9 ± 0.5 kcal/mol
* C=CC=C.COC(=O)C(C)=O, ΔE +2.9 ± 0.4 kcal/mol; barrier 82.5 ± 0.4 kcal/mol
* C=C1[C@@H](C)CO[C@]1(O)C(C)=O, ΔE -20.8 ± 0.5 kcal/mol; barrier 90.2 ± 0.5 kcal/mol

Start: CC(=S)N(N)S.CSN(N)SO
* CSN(N)SOC(C)(S)N(N)S, ΔE -1.7 ± 0.9 kcal/mol; barrier 31.8 ± 0.9 kcal/mol

Start: C=CC1=C(C)C2CN=C1C2
* C=CC1=C(N=C)CC=C1C, ΔE -58.1 ± 0.7 kcal/mol; barrier 19.5 ± 0.7 kcal/mol
* C=CC12C(=C)N1CC=C2C, ΔE -29.9 ± 0.7 kcal/mol; barrier 37.6 ± 2.1 kcal/mol
* C=C1/C(=C\C)C2=NCC1C2, ΔE -4.2 ± 0.7 kcal/mol; barrier 38.1 ± 0.7 kcal/mol
* C[C@@]12CC=C1C1=NC[C@H]2C1, ΔE +23.4 ± 0.7 kcal/mol; barrier 48.9 ± 0.7 kcal/mol
* C=CC1=C2C[C@@H](C=N2)[C@@H]1C, ΔE -1.3 ± 2.1 kcal/mol; barrier 51.2 ± 0.7 kcal/mol

Start: CSC1(N)C=CCC1
* CS.NC1=CC=CC1, ΔE +16.9 ± 0.6 kcal/mol; barrier 36.2 ± 0.6 kcal/mol
* C=S.NC1=CCCC1, ΔE +23.9 ± 0.6 kcal/mol; barrier 37.7 ± 0.6 kcal/mol
* CSC1=CC=CC1.N, ΔE +10.1 ± 0.6 kcal/mol; barrier 57.9 ± 0.6 kcal/mol
* CSC1=CCC=C1.N, ΔE +10.4 ± 0.6 kcal/mol; barrier 71.4 ± 0.6 kcal/mol
* CS[C@@]12CCC[C@@H]1N2, ΔE +8.8 ± 0.6 kcal/mol; barrier 80.6 ± 0.6 kcal/mol
* CC/C=C\C(=N)SC, ΔE +6.8 ± 0.6 kcal/mol; barrier 99.3 ± 0.6 kcal/mol
* C=CCCC(=N)SC, ΔE +8.1 ± 0.6 kcal/mol; barrier 100.4 ± 0.6 kcal/mol

Start: C=CC(=C=N)C1[BH2-][S+]=N1
* C=CC1=C[BH2-][S+]=NC1=N, ΔE -29.1 ± 0.7 kcal/mol; barrier 33.6 ± 2.1 kcal/mol
* N=CC1=CCBC1N=S, ΔE -26.8 ± 2.1 kcal/mol; barrier 65.1 ± 2.1 kcal/mol

Start: C=C(N)C/C(=C\N)ON
* C/C(N)=C\C(C=N)ON, ΔE -0.5 ± 0.6 kcal/mol; barrier 67.2 ± 0.6 kcal/mol

Start: C#CN=C=CSC
* CSC=C=CC#N, ΔE -39.8 ± 0.5 kcal/mol; barrier 55.4 ± 0.5 kcal/mol
* C=C=NC#CSC, ΔE -4.6 ± 0.5 kcal/mol; barrier 66.6 ± 0.5 kcal/mol